Computed activation energies (electronic energies, gas phase; relative to separate molecules; ±3 kJ/mol)

From C[C@H]1N[C@H](C)C(=S)O1
→ C=CNC(C)C(O)=S: activation energy 201 kJ/mol
→ CC(=O)NC(C)C=S: activation energy 317 kJ/mol
→ C[C@H]1N2[C@H](C)O[C@@]12S: activation energy 355 kJ/mol
→ CC(=S)C(C)NC=O: activation energy 367 kJ/mol

From C=P.Cc1ccc(C[Si](C)(C)Cl)cc1
→ CC1=C[C@H]2PC[C@@H]1C=C2C[Si](C)(C)Cl: activation energy 80 kJ/mol  ([4+2] cycloaddition)